Substituent effects on [R]CC#N with hydroxyborane (addition), computed (gas phase, electronic energies; relative to separate molecules; lowest routes found)

R = chloro: BO.N#CCCl → OB/N=C/CCl

| R | barrier (kJ/mol) | reaction energy (kJ/mol) |
|---|---|---|
| hydroxymethyl | 75 ± 2 | -126 ± 2 |
| amino | 82 ± 2 | -127 ± 2 |
| trifluoromethoxy | 83 ± 3 | -144 ± 3 |
| methylsulfonyl | 85 ± 3 | -130 ± 3 |
| methylthio | 85 ± 2 | -131 ± 2 |
| dimethylphosphino | 86 ± 2 | -114 ± 2 |
| chloro | 86 ± 2 | -140 ± 2 |
| ethynyl | 87 ± 2 | -133 ± 2 |
| isopropyl | 87 ± 2 | -112 ± 2 |
| ethyl | 87 ± 2 | -115 ± 2 |
| cyclobutyl | 88 ± 3 | -114 ± 3 |
| fluoromethyl | 88 ± 2 | -120 ± 2 |
| H | 90 ± 1 | -115 ± 1 |
| methoxy | 94 ± 2 | -127 ± 2 |
| cyanomethyl | 105 ± 2 | -128 ± 2 |